Computed reactions and their energies (gas phase, electronic energies; relative to separate molecules; products apart, ions in contact; closed-shell steps only)

**NC#CCCBr**

| product | reaction energy (kcal/mol) |
|---|---|
| Br.C=CC#CN | +19.1 ± 0.4 |
| N[C]/C=C\CBr | +14.1 ± 0.4 |
| N=C=CCCBr | -10.8 ± 0.4 |
| NC=C=CCBr | -1.2 ± 0.4 |
| N=C=C=CCBr.[H][H] | +38.1 ± 0.4 |

---

**CNC1([SiH2]Br)CC1**

| product | reaction energy (kcal/mol) |
|---|---|
| C[NH2+]C1([SiH-]Br)CC1 | +34.0 ± 0.5 |
| C[NH2+]C1([SiH2]Br)[CH-]C1 | +61.5 ± 0.5 |
| CN[SiH](Br)C1CC1 | -31.0 ± 0.5 |
| CC/C(=N\C)[SiH2]Br | -10.0 ± 0.5 |
| CNC1(CBr)C[SiH2]1 | +35.4 ± 0.5 |

---

**CCc1onnc1Br.O[C@@H]1C[C@@H]1S**

| product | reaction energy (kcal/mol) |
|---|---|
| CC[C@]1(S[C@H]2C[C@H]2O)ONN=C1Br | +8.4 ± 0.9 |
| CC[C@]1([C@]2(S)C[C@H]2O)ONN=C1Br | +4.8 ± 0.9 |
| CCC1O[N-]N=C1Br.O=CCC=[SH+] | +41.8 ± 2.2 |

---

**CC/N=C(/C)N(C)O**

| product | reaction energy (kcal/mol) |
|---|---|
| C/C=N/C(C)=N/C.O | -25.3 ± 0.6 |

---

**COC(Br)SC**

| product | reaction energy (kcal/mol) |
|---|---|
| COC(C)SBr | -3.8 ± 0.4 |
| CBr.CSC=O | -3.9 ± 0.4 |
| CBr.COC=S | +8.6 ± 0.4 |
| COC.S=CBr | +26.6 ± 0.4 |

---

**COC1=C(Br)OC1CO**

| product | reaction energy (kcal/mol) |
|---|---|
| CO/C(=C\CO)C(=O)Br | -33.1 ± 0.6 |
| CO/C(=C/CO)C(=O)Br | -33.3 ± 0.6 |
| C=O.COC1=COC1Br | +22.6 ± 0.6 |

---

**CC1=CCONCC12C=C2**

| product | reaction energy (kcal/mol) |
|---|---|
| C[C@@]12C=CONC[C@]13C[C@H]32 | +5.2 ± 0.7 |
| C=CC1=C(C)C=CONC1 | -38.7 ± 0.7 |
| C/C(=C/CO)C1(C=N)C=C1 | -32.0 ± 0.7 |
| C=N.CC1=CCOC2C=C12 | -6.2 ± 0.7 |
| C[C@@H]1[C@@H]2CON2CC12C=C2 | +3.9 ± 0.7 |

---

**NC1=CCN=C1CO**

| product | reaction energy (kcal/mol) |
|---|---|
| NC1=C(CO)N=CC1 | +5.0 ± 0.6 |
| Nc1cc[nH]c1CO | -6.5 ± 0.6 |
| N=C1CCN=C1CO | +0.6 ± 0.6 |